Partners for C[Si](C)(C)C1CO1: lowest calculated barriers found (electronic energies, gas phase; relative to separate molecules; closed-shell steps only; from a machine-learned potential, ±3 kJ/mol)

methylamine: CNC(CO)[Si](C)(C)C, barrier 180 kJ/mol, ΔE -131 kJ/mol
methylborane: BC(C)CO[Si](C)(C)C, barrier 92 kJ/mol, ΔE -253 kJ/mol
hydrogen chloride: C[Si](C)(C)C(Cl)CO, barrier 110 kJ/mol, ΔE -140 kJ/mol
methyl vinyl ether: CO[C@@H](C)[C@H]1O[C@H]1[Si](C)(C)C, barrier 358 kJ/mol, ΔE -104 kJ/mol
hydrogen cyanide: C[Si](C)(C)/N=C\C1CO1, barrier 287 kJ/mol, ΔE -88 kJ/mol